Computed reactions, easiest found (electronic energies, gas phase; reactants and products apart)

COC(=O)CC#N.O=CO
* COC(=O)CC(=N)OC=O, barrier 93 ± 3 kJ/mol, ΔE = -12 ± 3 kJ/mol  (addition)
* CO/C(=C/C#N)OC(O)O, barrier 153 ± 3 kJ/mol, ΔE = +81 ± 3 kJ/mol  (addition)
* COC(=O)C=C=NC(O)O, barrier 173 ± 3 kJ/mol, ΔE = +87 ± 3 kJ/mol  (addition)
* CO.N#CCC(=O)OC=O, barrier 183 ± 3 kJ/mol, ΔE = +78 ± 3 kJ/mol
* COC(=O)C(C#N)C(O)O, barrier 220 ± 3 kJ/mol, ΔE = -8 ± 3 kJ/mol  (addition)


C=CCCC#N.O=CO
* C=CCCC(=N)OC=O, barrier 96 ± 3 kJ/mol, ΔE = +2 ± 3 kJ/mol  (addition)
* N#CCCCCOC=O, barrier 228 ± 3 kJ/mol, ΔE = -68 ± 3 kJ/mol  (addition)


O/C=C\C(O)Cl.S=CCCCl
* O=C[C@H](SCCCCl)[C@H](O)Cl, barrier 87 ± 3 kJ/mol, ΔE = -124 ± 3 kJ/mol  (addition)
* O/C(Cl)=C\C(O)SCCCCl, barrier 101 ± 3 kJ/mol, ΔE = -97 ± 3 kJ/mol  (addition)
* O[C@H](Cl)/C=C\O[C@@H](S)CCCl, barrier 143 ± 3 kJ/mol, ΔE = -55 ± 3 kJ/mol  (addition)


CN1C[C@H]1[C@H]1N[C@@H]1N
* CN1C[C@H]1[C@@H](N)C=N, barrier 212 ± 9 kJ/mol, ΔE = -48 ± 2 kJ/mol
* CN1C[C@H]1[C@@H]1C=N1.N, barrier 259 ± 2 kJ/mol, ΔE = +118 ± 2 kJ/mol  (loss of ammonia)
* C=NCC[C@H]1N[C@@H]1N, barrier 291 ± 9 kJ/mol, ΔE = -48 ± 2 kJ/mol
* C[NH+]1CC1[C-]1NC1N, barrier 297 ± 2 kJ/mol, ΔE = +273 ± 2 kJ/mol  ([1,3] hydrogen shift)
* CN1C/C1=C\C(N)N, barrier 307 ± 2 kJ/mol, ΔE = -2 ± 2 kJ/mol